Computed reactions and their energies (gas phase, electronic energies; products in contact; closed-shell steps only; machine-learned potential)

reaction, reaction energy (kcal/mol)
O=S(=O)([O-])OCCc1ccccc1>>C=Cc1ccccc1.O=S(=O)([O-])O,7.7 ± 0.9
O=S(=O)([O-])OCCc1ccccc1>>O=CCc1ccccc1.O=[SH](=O)[O-],13.3 ± 0.9
O=S(=O)([O-])OCCc1ccccc1>>C=O.O=S(=O)=O.[CH2-]c1ccccc1,73.7 ± 2.2
CC(=O)COS(=O)(=O)[O-]>>CC(=O)C=O.O=S([O-])O,27.5 ± 0.6
CC(=O)COS(=O)(=O)[O-]>>C/C(O)=C\OS(=O)(=O)[O-],16.0 ± 0.6
CC(=O)COS(=O)(=O)[O-]>>O=C1COS(=O)([O-])(O)C1,53.2 ± 0.6
NCOS(=O)(=O)[O-]>>C=N.O=S(=O)([O-])O,10.6 ± 0.5
NCOS(=O)(=O)[O-]>>NC=O.O=[SH](=O)[O-],-7.6 ± 0.5
NCOS(=O)(=O)[O-]>>NC=O.O=S([O-])O,-0.9 ± 0.5
O=C(O)CCOS(=O)(=O)[O-]>>C=C.O=C(O)OS(=O)(=O)[O-],13.4 ± 0.7
O=C(O)CCOS(=O)(=O)[O-]>>O.O=C=CCOS(=O)(=O)[O-],27.6 ± 0.7
O=C(O)CCOS(=O)(=O)[O-]>>C=O.O=C(O)COS(=O)[O-],35.6 ± 0.7
O=C(O)COS(=O)(=O)[O-]>>O=C(CO)OS(=O)(=O)[O-],10.3 ± 0.6
O=C(O)COS(=O)(=O)[O-]>>COS(=O)(=O)[O-].O=C=O,2.4 ± 0.7
O=C(O)COS(=O)(=O)[O-]>>O=S(=O)([O-])OC=C(O)O,38.3 ± 0.6
O=S(=O)([O-])OCCCO>>C=CCO.O=S(=O)([O-])O,10.0 ± 0.6
O=S(=O)([O-])OCCCO>>O=S1([O-])(O)OCCC1O,55.3 ± 0.6
O=S(=O)([O-])OCO>>C=O.O=S(=O)([O-])O,12.3 ± 0.5
O=S(=O)([O-])OCO>>O=S(=O)=O.[O-]CO,73.4 ± 2.1
O=S(=O)([O-])OCO>>O=CO.O=S([O-])O,1.2 ± 0.5
COC(=O)COS(=O)(=O)[O-]>>COC(=O)C=O.O=S([O-])O,36.2 ± 0.7
COC(=O)COS(=O)(=O)[O-]>>COS(=O)(=O)OCC(=O)[O-],16.0 ± 0.7
COC(=O)COS(=O)(=O)[O-]>>CO.O=C=COS(=O)(=O)[O-],34.4 ± 0.7